Calculated start, saddle point and product (electronic energies, gas phase; ±0.03 eV)

C=C=C/C(=C\C)C(=C)N([SiH3])S → C=C/C=C(\C=C)C(=C)N([SiH3])S ([1,5] hydrogen shift)

Reactant (Å):
C 1.80 -0.02 -2.74
C 1.56 -0.03 -1.46
C 1.28 -0.06 -0.18
C 0.09 0.58 0.43
C -0.39 1.78 0.09
C 0.21 2.73 -0.90
C -0.55 -0.21 1.52
C -0.69 0.29 2.75
N -0.90 -1.53 1.14
Si -1.21 -2.13 -0.47
S -1.24 -2.68 2.34
H 2.39 0.77 -3.19
H 1.42 -0.80 -3.39
H 1.93 -0.63 0.48
H -1.29 2.10 0.59
H 0.09 3.76 -0.55
H 1.27 2.53 -1.06
H -0.29 2.66 -1.87
H -0.33 1.29 2.95
H -1.14 -0.28 3.55
H -1.26 -1.00 -1.41
H -0.17 -3.09 -0.87
H -2.51 -2.82 -0.45
H 0.02 -3.08 2.61

Transition state (Å), 1.31 eV above it:
C 2.31 0.43 -2.52
C 1.66 0.63 -1.37
C 1.03 -0.05 -0.36
C -0.07 0.48 0.35
C -0.47 1.78 0.09
C 0.01 2.49 -1.04
C -0.59 -0.27 1.52
C -0.48 0.20 2.76
N -1.16 -1.52 1.17
Si -1.44 -2.10 -0.45
S -1.58 -2.60 2.42
H 2.90 1.21 -2.98
H 2.22 -0.50 -3.06
H 1.54 -0.90 0.09
H -0.99 2.31 0.89
H -0.02 3.57 -1.00
H 1.26 1.94 -1.13
H -0.24 2.10 -2.02
H 0.00 1.16 2.92
H -0.85 -0.34 3.62
H -1.78 -0.98 -1.34
H -0.27 -2.82 -0.99
H -2.58 -3.03 -0.36
H -0.35 -3.05 2.72

Product (Å), at -0.47 eV:
C 2.78 -0.03 -2.08
C 1.89 0.65 -1.36
C 1.07 0.02 -0.34
C 0.09 0.60 0.38
C -0.39 1.98 0.21
C -0.66 2.54 -0.97
C -0.57 -0.20 1.46
C -0.60 0.23 2.73
N -1.12 -1.42 1.01
Si -1.53 -1.78 -0.65
S -1.58 -2.59 2.16
H 3.40 0.46 -2.82
H 2.92 -1.10 -1.95
H 1.31 -1.02 -0.11
H -0.59 2.53 1.11
H -1.04 3.55 -1.03
H 1.77 1.71 -1.51
H -0.55 2.00 -1.90
H -0.13 1.17 2.98
H -1.05 -0.35 3.52
H -1.86 -0.53 -1.36
H -0.43 -2.47 -1.36
H -2.70 -2.66 -0.61
H -0.37 -3.12 2.41

Bond lengths, start to saddle to product (Å; atoms in order): C6–H17 1.09, 1.36, 2.62; C2–H17 2.61, 1.39, 1.08